Calculated reactions and barriers (gas phase, electronic energies; products apart; closed-shell steps only; from a machine-learned potential)

C/C=N/[BH:1][CH:2](C)[Br:3]>>C/C=N/[B:1]([CH2:2]C)[Br:3]
broken B1-H4, C2-Br3; formed B1-Br3, C2-H4
reaction energy -118 ± 2 kJ/mol, barrier 155 ± 2 kJ/mol

C/C=N/B[CH:1]([CH3:2])[Br:3]>>C/C=N/B[CH:1]=[CH2:2].[BrH:3]
broken C1-Br3, C2-H4; formed Br3-H4
reaction energy +137 ± 2 kJ/mol, barrier 201 ± 2 kJ/mol

CC(Br)B/[N:2]=C/[CH3:1]>>CC(Br)B[NH:2]C=[CH2:1]
broken C1-H3; formed N2-H3
reaction energy -24 ± 2 kJ/mol, barrier 300 ± 2 kJ/mol

BrC(B/N=[CH:2]/[CH3:1])[CH3:3]>>BrC1BN=[CH:2][CH2:3]1.[CH4:1]
broken C1-C2, C3-H4; formed C1-H4, C2-C3
reaction energy +83 ± 2 kJ/mol, barrier 410 ± 2 kJ/mol

CS[S:1][N:2](C#N)[C:3](=O)[N:4]=O>>CS[S:1][N:4]=O.N#C[N:2]=[C:3]=O
broken S1-N2, C3-N4; formed S1-N4
reaction energy -35 ± 9 kJ/mol, barrier 139 ± 9 kJ/mol

CSS[N:1](C(N=O)=[O:3])[C:2]#N>>CSS/[N:1]=C(\N=O)[O:3][C:2]#N
broken N1-C2; formed C2-O3
reaction energy +78 ± 9 kJ/mol, barrier 259 ± 9 kJ/mol

C[C@H]1[C@H]2CO[C@@H:2]([S:1]1)[CH2:3]2>>C[C@@H]([C@H]1CO[CH:2]=[CH:3]1)[SH:1]
broken S1-C2, C3-H4; formed S1-H4
reaction energy +53 ± 2 kJ/mol, barrier 237 ± 3 kJ/mol

C[C@H]1[C@@H]2C[C@H:2]([S:1]1)[O:4][CH2:3]2>>CC1C([CH:3]=[O:4])C[CH-:2][SH+:1]1
broken C2-O4, C3-H5; formed S1-H5
reaction energy +235 ± 2 kJ/mol, barrier 305 ± 3 kJ/mol

CCC[C@H]1C[C@@:1]1([F:2])[SH:3]>>CCCC1C[C:1]1=[S:3].[FH:2]
broken C1-F2, S3-H4; formed F2-H4
reaction energy +76 ± 2 kJ/mol, barrier 217 ± 2 kJ/mol

CCC[C@H]1[CH2:1][C@@:2]1(F)[SH:3]>>CCCC([CH3:1])[C:2](F)=[S:3]
broken C1-C2, S3-H4; formed C1-H4
reaction energy -73 ± 2 kJ/mol, barrier 245 ± 2 kJ/mol

CN(S)C(C)(C)[C:1](N)([NH2:2])[F:3]>>CN(S)C(C)(C)[C:1](N)=[NH:2].[FH:3]
broken C1-F3, N2-H4; formed F3-H4
reaction energy +21 ± 3 kJ/mol, barrier 117 ± 3 kJ/mol

CC(C)(C(N)(N)F)[N:1](C)[SH:2]>>CC(C)(C(N)(N)F)[NH+:1](C)[S-:2]
broken S2-H3; formed N1-H3
reaction energy +5 ± 3 kJ/mol, barrier 157 ± 3 kJ/mol

C[N:1]([SH:2])[C:3](C)(C)[C:4](N)(F)[NH2:5]>>C[N:1]=[C:3](C)C.N[C:4](F)=[NH:5].[SH2:2]
broken N1-S2, C3-C4, N5-H6; formed S2-H6
reaction energy +45 ± 3 kJ/mol, barrier 276 ± 3 kJ/mol

C[N:1](S)[C:2](C)(C(N)(N)F)[CH3:3]>>C[C:2](C(N)(N)F)=[CH2:3].C[NH:1]S
broken N1-C2, C3-H4; formed N1-H4
reaction energy +66 ± 3 kJ/mol, barrier 311 ± 3 kJ/mol

CCC(/C(C)=C\N=[CH2:1])=[CH2:2]>>CCC1=C(C)C=N[CH2:1][CH2:2]1
formed C1-C2
reaction energy -97 ± 3 kJ/mol, barrier 99 ± 3 kJ/mol

CC[C:3](/[C:2](C)=C\N=[CH2:1])=[CH2:4]>>CC[C@@:3]12[CH2:1]N=C[C@:2]1(C)[CH2:4]2
formed C1-C3, C2-C4
reaction energy -60 ± 3 kJ/mol, barrier 168 ± 9 kJ/mol

C=C(CC)/[C:2](C)=C\N=[CH2:1]>>C=C(CC)[C:2]1(C)C=N[CH2:1]1
formed C1-C2
reaction energy +29 ± 3 kJ/mol, barrier 174 ± 3 kJ/mol